Calculated relative energies of isomers, kcal/mol (gas phase, electronic energies; best shapes found; from a machine-learned potential)

O=C=C([S-])C1CC(=O)N=[S+]1  0.0
O=C1OC2=NSC(C2)C1=S  2.2 ± 2.1
O=C1OC2=NSC(=C1S)C2  34.2 ± 2.1